Lowest calculated barriers found (electronic energies, gas phase; reactants and products apart; closed-shell steps only)

product, barrier, reaction energy (eV)

# C=CN(C)C(=S)Cl
C=C/N=C(\Cl)SC	2.81 ± 0.02	0.00 ± 0.02
C#C.C/N=C(/S)Cl	2.99 ± 0.02	1.92 ± 0.02
C=CN=C=S.CCl	3.68 ± 0.02	0.34 ± 0.02

---

# Cc1c(O)cc(F)n1C
CC1=NC(C)(F)C=C1O	2.31 ± 0.03	-0.22 ± 0.03
CC1(C)N=C(F)C=C1O	2.47 ± 0.03	-0.40 ± 0.03
CC1C(=O)C=C(F)N1C	2.74 ± 0.03	-0.30 ± 0.03
CC1=C([O-])CC(F)=[N+]1C	3.23 ± 0.03	1.01 ± 0.03
C=C1C(O)=CC(F)N1C	3.44 ± 0.03	0.21 ± 0.03

---

# C=C(F)C(C)N(C)CC
C=C.C=C(F)C(C)NC	2.96 ± 0.03	0.94 ± 0.03

---

# C[BH2-][OH+]CC
CBOCC.[H][H]	1.13 ± 0.02	-0.76 ± 0.02
BOCC.C	1.30 ± 0.02	-0.93 ± 0.02
C=C.CBO.[H][H]	1.84 ± 0.02	-0.05 ± 0.02
CBO.CC	2.69 ± 0.02	-1.76 ± 0.02
C=C.C[BH2-][OH2+]	2.75 ± 0.02	0.84 ± 0.02

---

# CC#Cc1cc(=O)cco1
C#C.CC#CC(=O)C=C=O	3.49 ± 0.02	2.47 ± 0.02

---

# CN1BCCN(C=S)O1
C=NBCCN(O)C=S	2.69 ± 0.03	-0.84 ± 0.03
CNB1CCN(C=S)O1	2.87 ± 0.04	-3.11 ± 0.03
C=CBN(C)O/N=C\S	2.93 ± 0.03	0.69 ± 0.03

---

# C=C[C@@](S)(CC)[Si@@H](N)CN
CC[C@]1(S)CCNC[Si@@H]1N	2.27 ± 0.03	-0.68 ± 0.03
C=CC(=S)[SiH](N)CN.CC	3.11 ± 0.03	0.69 ± 0.03

---

# C=C=C(CN)OCCl
CC#CCN.O=CCl	1.98 ± 0.02	0.02 ± 0.02
C=N.CC#COCCl	2.57 ± 0.02	1.44 ± 0.02
C#CC(=C)OCCl.N	2.69 ± 0.03	0.79 ± 0.02
C=C(CCl)C(=O)CN	3.04 ± 0.02	-1.48 ± 0.02
ClCOC1=CCNC1	3.34 ± 0.02	-0.97 ± 0.02
C=C=C=CN.OCCl	3.47 ± 0.03	0.84 ± 0.02

---

# CCC(C)(CC)C1=NC1
C=C.CC/C(C)=C1\CN1	2.51 ± 0.03	1.40 ± 0.03
CCC(C)(CC)CC#N	2.57 ± 0.10	-1.69 ± 0.03
[C-]#[N+]CC(C)(CC)CC	3.29 ± 0.03	-0.73 ± 0.03
CC.CC/C(C)=C1C=N/1	3.66 ± 0.09	1.57 ± 0.03

---

# CCCCC(N)(F)OCl
CCCCC(=N)OCl.F	1.88 ± 0.03	0.51 ± 0.03
CCCCC(=N)F.OCl	2.08 ± 0.03	0.69 ± 0.03
CCC/C=C(/N)F.OCl	2.10 ± 0.03	1.15 ± 0.03
CCCCC(=O)F.NCl	2.16 ± 0.09	-0.50 ± 0.03

---

# CC1CC=NS1.NC#CO
CC1CCN(C(N)=C=O)S1	0.94 ± 0.03	-1.41 ± 0.03

---

# C/N=C1\CCN1.O=c1oc(=O)c(=O)os1
C=N[C@@]1([C@@]2(O)OC(=O)SOC2=O)CCN1	1.59 ± 0.05	-0.56 ± 0.05